Lowest calculated barriers found (gas phase, electronic energies; relative to separate molecules; products apart, ions in contact)

{"reactant": "C/N=C/C(=O)OC.C=[N+](C)[O-]", "reactions_kj_mol": [{"product": "COC(=O)C1ON(C)CN1C", "reaction_energy": -94, "barrier": 56, "error": 3, "type": "[3+2] cycloaddition"}, {"product": "CO/C([O-])=C\\N(C)C[N+](C)=O", "reaction_energy": 30, "barrier": 97, "error": 9, "type": "addition"}, {"product": "C/N=C/C1(OC)OO1.C=NC", "reaction_energy": 213, "barrier": 222, "error": 3}, {"product": "C=[N+]([CH2-])OC(=O)/C=N/C.CO", "reaction_energy": 179, "barrier": 241, "error": 3}, {"product": "C/N=C/C(=O)OCN(C)OC", "reaction_energy": -57, "barrier": 254, "error": 3}, {"product": "C=[N+]=O.CO/C([O-])=C\\N(C)C", "reaction_energy": 120, "barrier": 297, "error": 9, "type": "substitution at carbon"}, {"product": "C/N=C/C(=O)OOC.C=NC", "reaction_energy": 131, "barrier": 333, "error": 3}]}

---

{"reactant": "C/N=C\\S.C=[N+](C)[O-]", "reactions_kj_mol": [{"product": "CN1CN(C)C(S)O1", "reaction_energy": -83, "barrier": 75, "error": 2, "type": "[3+2] cycloaddition"}, {"product": "CN1CC(S)N(C)O1", "reaction_energy": 27, "barrier": 97, "error": 2, "type": "[3+2] cycloaddition"}, {"product": "C/N=C\\ON(C)CS", "reaction_energy": -60, "barrier": 155, "error": 2}]}

---

{"reactant": "C=NCC#N.O=[O+][O-]", "reactions_kj_mol": [{"product": "C=NC(C#N)OOO", "reaction_energy": -169, "barrier": 93, "error": 9, "type": "addition"}, {"product": "C=[N+]=CC#N.[O-]OO", "reaction_energy": 3, "barrier": 111, "error": 9, "type": "hydrogen transfer between molecules"}, {"product": "C#[N+]CC#N.[O-]OO", "reaction_energy": 99, "barrier": 127, "error": 9, "type": "hydrogen transfer between molecules"}]}

---

{"reactant": "C/N=C/C=O.O=[O+][O-]", "reactions_kj_mol": [{"product": "CN1OOOC1C=O", "reaction_energy": -98, "barrier": 45, "error": 3, "type": "[3+2] cycloaddition"}, {"product": "C/N=C(/C=O)OOO", "reaction_energy": -216, "barrier": 98, "error": 9, "type": "addition"}]}

---

{"reactant": "C/N=C/c1ccc(C(F)(F)F)cc1.O=[O+][O-]", "reactions_kj_mol": [{"product": "C/N=C/[C@]12C=CC(C(F)(F)F)=C[C@H]1OOO2", "reaction_energy": -81, "barrier": 59, "error": 5, "type": "cycloaddition"}, {"product": "C/N=C/c1ccc(C(F)(F)F)cc1OOO", "reaction_energy": -180, "barrier": 150, "error": 10, "type": "addition"}]}

---

{"reactant": "C=NCCc1ccccc1.O=[O+][O-]", "reactions_kj_mol": [{"product": "C=NCCC1=C[C@H]2OOO[C@H]2C=C1", "reaction_energy": -94, "barrier": 53, "error": 4, "type": "[3+2] cycloaddition"}, {"product": "C=NCC[C@]12C=CC=C[C@H]1OOO2", "reaction_energy": -100, "barrier": 65, "error": 4, "type": "[3+2] cycloaddition"}, {"product": "OOOC/N=C/Cc1ccccc1", "reaction_energy": -207, "barrier": 84, "error": 9, "type": "addition"}, {"product": "C=NC(Cc1ccccc1)OOO", "reaction_energy": -200, "barrier": 88, "error": 9, "type": "addition"}, {"product": "C#[N+]CCc1ccccc1.[O-]OO", "reaction_energy": 79, "barrier": 105, "error": 9, "type": "hydrogen transfer between molecules"}]}

---

{"reactant": "C=NCC(=O)OC.O=[O+][O-]", "reactions_kj_mol": [{"product": "C=NC(OOO)C(=O)OC", "reaction_energy": -194, "barrier": 79, "error": 9, "type": "addition"}]}

---

{"reactant": "C=NC.O=COO", "reactions_kj_mol": [{"product": "CNCOOC=O", "reaction_energy": -71, "barrier": 86, "error": 2, "type": "addition"}, {"product": "C=NCC(O)OO", "reaction_energy": -20, "barrier": 178, "error": 2, "type": "addition"}, {"product": "C=NCOCOO", "reaction_energy": 15, "barrier": 220, "error": 2, "type": "addition"}]}